Addition, calculated barrier and reaction energy (electronic energies, gas phase; relative to separate molecules; closed-shell steps only; from a machine-learned potential)

(barrier, reaction energy; kcal/mol)
C=CC=C.CC(=O)OC(C)=O → C=C=CCC(C)(O)OC(C)=O: 47.3 ± 0.4, 0.7 ± 0.4
C=COC.OCCCF → COCCOCCCF: 63.8 ± 0.6, -10.3 ± 0.6
CC(=O)OC(C)=O.c1c[nH]cn1 → CC(=O)OC(C)(O)c1cnc[nH]1: 59.0 ± 0.9, -13.5 ± 0.8
C=CN(C)C.CS(=O)(=O)CF → C=S(=O)(CF)OCCN(C)C: 71.6 ± 0.8, 38.0 ± 0.8
C=CSSC=C.NC(=O)Br → C=CSSCCOC(=N)Br: 41.6 ± 0.7, 0.6 ± 0.7
C=P.CC(=O)CC(=O)OC(C)=O → C=C(CC(=O)OC(C)=O)OCP: 37.3 ± 0.8, -0.3 ± 0.8
C1=CCC=C1.CSCF → FCSCC1CC=CC1: 84.9 ± 0.7, -19.3 ± 0.6
FCS.Nc1ccccc1 → NC1=CC=CC(SCF)C1: 48.7 ± 0.7, 6.5 ± 0.7
NC(=O)CF.P → NC(O)(P)CF: 52.1 ± 0.4, 5.8 ± 0.4
O=C1C=C(Br)C(=O)O1.[CH2-][S+](C)C → C[S+](C)CC1([O-])OC(=O)C=C1Br: -3.2 ± 0.8, -23.0 ± 0.8